[R]CC(=N)P(C)C: computed barriers for 7 substituents R (gas phase, electronic energies; products apart; closed-shell steps only; lowest routes found; machine-learned potential, ±0.6 kcal/mol)

R = propynyl: CC#CCC(=N)P(C)C → CC#CC.CP(C)C#N

barrier relative to R = H, reaction energy (kcal/mol)
4-pyridyl: -5.4, 1.8
propynyl: -3.1, 2.0
H: 0.0, -0.1
ethyl: 0.0, 1.4
tert-butyl: 0.2, 0.6
cyanomethyl: 2.4, 2.6
2-hydroxyethyl: 2.9, 1.8
(R = H: 97.1 kcal/mol)